Loss of ethylene, calculated barrier and reaction energy (gas phase, no zero-point energy; products apart; closed-shell steps only)

(barrier, reaction energy; kJ/mol)
- C=CN(CC)/C(Cl)=C(\C)O → C=C.C=C/N=C(\Cl)C(C)O: 260 ± 3, 81 ± 3
- CCC(C)/C(C)=C/C(C)(C)F → C/C=C(\C)CC(C)(C)F.C=C: 250 ± 3, 99 ± 3
- C#C[C@@H](CC)[C@@H](C)N → C=C.C=C=CC(C)N: 253 ± 2, 111 ± 2
- CCN1CN(C#N)C1=O → C=C.N#CN1CN=C1O: 280 ± 3, 184 ± 3
- CCC(C)/C(C)=C/C(C)(C)F → C=C.CC/C(C)=C/C(C)(C)F: 343 ± 9, 111 ± 3
- C=CCC(C)(C=C)CC → C=C.C=CC/C(C)=C\C: 249 ± 2, 96 ± 2
- CC[O+]1[BH2-]C(O)C(C)=C1 → C=C.C[C@@H]1C=[O+][BH2-][C@@H]1O: 182 ± 3, 37 ± 3
- O=C[SiH](S)CCBr → C=C.O=C[SiH](S)Br: 148 ± 2, 1 ± 2
- C=CC1(CC)SC=C1N → C=C.C=CC1=C(N)CS1: 250 ± 3, 104 ± 3
- C=C1CCCCN1CC → C=C.CC1=NCCCC1: 243 ± 3, 67 ± 3
- CCC(Cl)(C#N)C(=N)N → C=C.N=C=C(Cl)C(=N)N: 281 ± 3, 220 ± 3
- C=NN(CC)CO → C/N=N/CO.C=C: 229 ± 2, 90 ± 2